Calculated relative energies of isomers, kJ/mol (gas phase, no zero-point energy; best shapes found; machine-learned potential, ±1.8 kJ/mol)

C/C(C=S)=C\Cl < CSC=C=CCl < C#CC(Cl)SC
0, 90, 111